Lowest calculated barriers found (electronic energies, gas phase; reactants and products apart; closed-shell steps only; machine-learned potential)

Reactions of CC1=C2SC12.O=C1C=NC1F
1. CC1=CS[C@]12C(=O)C=N[C@@H]2F; barrier 30 ± 1 kcal/mol   ΔE -102 ± 1 kcal/mol

Reactions of O/C(=C/c1ccncc1)CC1CC1
1. CC1CC1.O=C=Cc1ccncc1; barrier 94 ± 1 kcal/mol   ΔE 17 ± 1 kcal/mol

Reactions of FC1=NSC(N=C=S)O1
1. [O-]/C(F)=N\[S+]=C/N=C=S; barrier 27 ± 1 kcal/mol   ΔE 7 ± 1 kcal/mol  (ring opening)
2. N#CSC1OC(F)=NS1; barrier 37 ± 1 kcal/mol   ΔE 6 ± 1 kcal/mol  ([1,3] shift of a group)
3. N#CSC1(F)N=[S+][CH-]O1; barrier 40 ± 1 kcal/mol   ΔE 27 ± 1 kcal/mol
4. FC1=NSC(=S)N=CO1; barrier 44 ± 1 kcal/mol   ΔE 15 ± 1 kcal/mol  ([1,3] shift of a group)
5. FC1(N=S)OC=NC1=S; barrier 47 ± 2 kcal/mol   ΔE 29 ± 2 kcal/mol  ([3,3] sigmatropic shift)

Reactions of O[C@]1(S)CS[C@@H]([SiH3])O1
1. OC(=S)CSC(O)[SiH3]; barrier 35 ± 1 kcal/mol   ΔE 2 ± 1 kcal/mol
2. O=C1CSC([SiH3])O1.S; barrier 38 ± 1 kcal/mol   ΔE 0 ± 1 kcal/mol  (loss of hydrogen sulfide)
3. O=C(S)CSC(O)[SiH3]; barrier 40 ± 1 kcal/mol   ΔE -2 ± 1 kcal/mol
4. O.[SiH3]C1OC(=S)CS1; barrier 41 ± 1 kcal/mol   ΔE 7 ± 1 kcal/mol  (loss of water)
5. O/C(S)=C\SC(O)[SiH3]; barrier 66 ± 1 kcal/mol   ΔE 11 ± 1 kcal/mol
6. O.[SiH3]C1OC(S)=CS1; barrier 67 ± 1 kcal/mol   ΔE 18 ± 1 kcal/mol  (loss of water)